Calculated reactions, lowest barriers found (gas phase, no zero-point energy; products apart; ±1.9 kJ/mol)

Start: CC1=C(C[SiH3])CO1
1. C=C(C[SiH3])C(C)=O; activation energy 120 kJ/mol, reaction energy -115 kJ/mol  (ring opening)
2. C=C1COC1=C.[SiH4]; activation energy 275 kJ/mol, reaction energy 122 kJ/mol
3. C=O.CC#CC[SiH3]; activation energy 312 kJ/mol, reaction energy 83 kJ/mol  (retro-[2+2] cycloaddition)

---

Start: CC#CC(C(=O)O)C(=O)O
1. CC#CC=C(O)O.O=C=O; activation energy 128 kJ/mol, reaction energy 26 kJ/mol  (loss of carbon dioxide)
2. CC=C=CC(=O)O.O=C=O; activation energy 169 kJ/mol, reaction energy -47 kJ/mol  (loss of carbon dioxide)
3. CC#CC(C(=O)O)=C(O)O; activation energy 257 kJ/mol, reaction energy 3 kJ/mol  ([1,3] hydrogen shift)